Easiest reactions found, calculated (electronic energies, gas phase; relative to separate molecules; from a machine-learned potential, ±4 kJ/mol)

From C=C(O)CCC.CP1CC1=C=O

| product | barrier (kJ/mol) | reaction energy (kJ/mol) | kind |
|---|---|---|---|
| CCCC(=O)CC(=O)C1CP1C | 96 | -188 | addition |
| CCCC(O)CC(=O)C1=P(C)=C1 | 160 | -52 | addition |